Isomers by computed energy, kcal/mol (electronic energies, gas phase; best shapes found; from a machine-learned potential, ±0.7 kcal/mol)

isomer,energy
NCOCNC(=O)C(F)Br,0
O[C@]1([C@@H](F)Br)COCNN1,25
NCO[C@@H]1N[C@@]1(O)[C@@H](F)Br,30
NCO/C=C(/NO)C(F)Br,56
NCOC[C@]1([C@@H](F)Br)NO1,60
NCOC/C(NO)=C(/F)Br,64